Calculated reactions and barriers (electronic energies, gas phase; reactants and products apart; ±0.8 kcal/mol)

FCC[NH:4]C=[CH2:3].O=C1PC[C:2]1=[O:1] → O=C1PC[C:2]1([OH:1])[CH2:3]/C=[N:4]/CCF (addition): broken N4-H5; formed O1-H5, C2-C3; activation energy 6.4 kcal/mol   energy change -20.2 kcal/mol

FCCN[CH:4]=[CH2:3].O=C1C[PH:1]C1=[O:2] → O=C1C[P:1]=C1[O:2][CH2:3][CH2:4]NCCF (addition): broken P1-H5; formed O2-C3, H5-C4; activation energy 35.2 kcal/mol   energy change -13.3 kcal/mol

FCCN[CH:5]=[CH2:4].O=[C:1]1C[PH:2][C:3]1=O → O=[C:1]1C[PH:2][CH2:4][CH:5]1NCCF.[O+]#[C-:3] (exchange): broken C1-C3, P2-C3; formed C1-C5, P2-C4; activation energy 38.7 kcal/mol   energy change -35.3 kcal/mol

* * *

CS[C@@H](C[C@@H:2](C=[CH2:1])[Br:5])[CH:3]=[CH2:4] → CS[C@H]1C[CH:2]=C[CH2:1][CH2:4][C@@H:3]1[Br:5] (rearrangement): broken C2-Br5; formed C1-C4, C3-Br5; activation energy 50.5 kcal/mol   energy change -17.1 kcal/mol

C=C[C@H](C[C@@H:2]([CH:1]=C)[Br:3])SC → C=CC(C[CH:2]=[C:1]=C)SC.[BrH:3] (loss of hydrogen bromide): broken C1-H4, C2-Br3; formed Br3-H4; activation energy 67.0 kcal/mol   energy change 32.2 kcal/mol

C=C[C@@H:1](Br)C[C@H](SC)[CH:2]=[CH2:3] → C=C[C@@:1]1(Br)C[C@H](SC)[CH2:2][CH2:3]1 (rearrangement): broken C1-H4; formed C1-C3, C2-H4; activation energy 103.6 kcal/mol   energy change -16.3 kcal/mol